Computed reactant, transition state and product (gas phase, electronic energies; from a machine-learned potential, ±0.6 kcal/mol)

O=[N+](/C=C/C1CCC1)OCO → OCO/N=[O+]/C=C/C1CCC1 ([1,2] shift of a group)

23
reactant, positions in Å
C -0.096 0.436 0.229
C 0.985 1.072 -0.261
N 2.042 0.373 -0.864
O 1.918 -0.954 -0.902
O 2.999 0.921 -1.313
C -1.211 1.134 0.869
C -1.602 0.437 2.217
C -2.652 -0.401 1.463
C -2.584 0.623 0.314
H -0.153 -0.645 0.154
H 1.166 2.135 -0.254
H -1.053 2.209 0.893
H -0.813 -0.075 2.761
H -2.063 1.175 2.869
H -3.614 -0.542 1.945
H -2.267 -1.376 1.170
H -3.322 1.412 0.428
H -2.603 0.263 -0.713
C 3.014 -1.632 -1.686
O 2.887 -1.366 -3.005
H 2.836 -2.661 -1.390
H 3.953 -1.242 -1.314
H 2.262 -1.967 -3.418

23
transition state, 56.1 kcal/mol above the reactant
C -0.419 0.340 0.431
C 0.490 1.105 0.035
N 2.103 -0.777 -0.917
O 2.579 -1.977 -1.330
O 2.739 0.184 -1.234
C -1.461 1.351 1.033
C -1.882 0.820 2.427
C -3.070 0.115 1.730
C -2.857 0.984 0.468
H -0.609 -0.720 0.445
H 1.168 1.888 -0.247
H -1.140 2.392 0.959
H -1.167 0.211 2.972
H -2.190 1.656 3.050
H -4.033 0.213 2.218
H -2.875 -0.939 1.546
H -3.483 1.872 0.452
H -2.898 0.500 -0.504
C 3.785 -1.938 -2.160
O 3.496 -1.503 -3.428
H 4.127 -2.967 -2.105
H 4.493 -1.254 -1.709
H 3.128 -2.225 -3.941

23
product, 21.2 kcal/mol relative to the reactant
C -0.172 0.401 0.279
C 1.065 0.732 -0.060
N 1.915 -1.389 -0.031
O 2.645 -2.247 -0.586
O 1.975 -0.249 -0.601
C -1.139 1.380 0.827
C -1.801 0.849 2.135
C -2.973 0.307 1.290
C -2.535 1.254 0.151
H -0.504 -0.624 0.152
H 1.551 1.691 -0.062
H -0.698 2.374 0.870
H -1.226 0.150 2.737
H -2.106 1.687 2.757
H -3.975 0.435 1.687
H -2.836 -0.741 1.028
H -3.056 2.206 0.199
H -2.564 0.885 -0.872
C 3.452 -1.886 -1.893
O 2.602 -1.641 -2.893
H 4.043 -2.792 -1.959
H 4.019 -1.003 -1.623
H 2.342 -2.454 -3.338

Bond lengths, start to saddle to product (Å; atoms in order): C2–N3 1.40, 2.65, 2.28; C2–O5 2.28, 2.74, 1.44


CC(CSC#N)SN → C=C(C)SN.N=C=S

16
reactant, positions in Å
C 0.134 -1.227 -0.883
C 0.001 -0.052 0.065
C -1.363 0.037 0.730
S -2.730 0.332 -0.436
C -2.285 1.877 -0.952
N -1.989 2.939 -1.321
S 1.179 -0.159 1.447
N 2.645 -0.144 0.582
H -0.094 -2.160 -0.366
H 1.152 -1.279 -1.263
H -0.543 -1.118 -1.730
H 0.206 0.885 -0.456
H -1.395 0.819 1.485
H -1.630 -0.912 1.200
H 3.198 0.665 0.823
H 3.176 -0.985 0.753

16
transition state, 44.1 kcal/mol above the reactant
C 0.269 -1.387 -0.883
C -0.123 -0.464 0.254
C -1.381 -0.606 0.849
S -2.993 1.162 0.021
C -1.684 1.745 -0.691
N -0.542 1.818 -1.034
S 1.161 0.003 1.414
N 2.243 0.783 0.368
H 0.521 -2.376 -0.504
H 1.131 -0.982 -1.409
H -0.555 -1.474 -1.592
H -0.190 0.706 -0.386
H -1.555 -0.236 1.849
H -2.071 -1.348 0.473
H 2.260 1.782 0.507
H 3.169 0.391 0.445

16
product, 6.8 kcal/mol relative to the reactant
C 0.000 -1.438 -0.697
C -0.114 -0.888 0.691
C -1.246 -0.855 1.397
S -2.884 1.360 -1.642
C -1.359 1.638 -1.351
N -0.211 1.922 -1.192
S 1.378 -0.401 1.503
N 1.939 0.840 0.432
H 0.558 -2.375 -0.685
H 0.534 -0.748 -1.349
H -0.987 -1.612 -1.121
H 0.576 1.523 -0.667
H -1.274 -0.440 2.394
H -2.164 -1.252 0.983
H 2.095 1.681 0.973
H 2.817 0.566 0.011

Changing bonds at start, saddle and product (Å; atoms numbered as listed): C2–H12 1.09, 1.34, 2.85; C3–S4 1.82, 2.53, 4.10; N6–H12 3.13, 1.33, 1.03


C=C(CCC)O/C(C)=C/C → C#CCCC.CCC(C)=O

26
reactant, positions in Å
C -0.097 -1.033 -1.621
C 0.339 -0.044 -0.839
C 1.567 0.771 -1.088
C 2.631 0.589 -0.007
C 3.839 1.479 -0.256
O -0.267 0.351 0.326
C -1.546 -0.138 0.585
C -2.610 0.572 -0.181
C -1.674 -1.089 1.510
C -2.955 -1.675 2.009
H 0.452 -1.270 -2.520
H -0.976 -1.612 -1.383
H 1.972 0.507 -2.064
H 1.278 1.825 -1.125
H 2.190 0.819 0.963
H 2.934 -0.458 0.021
H 4.316 1.236 -1.207
H 3.543 2.528 -0.295
H 4.585 1.371 0.529
H -2.400 0.517 -1.249
H -3.593 0.150 -0.000
H -2.624 1.625 0.100
H -0.755 -1.460 1.946
H -3.828 -1.228 1.540
H -2.985 -2.749 1.825
H -3.045 -1.534 3.085

26
transition state, 57.9 kcal/mol above the reactant
C -0.072 -1.403 -1.144
C 0.576 -0.344 -0.976
C 1.606 0.682 -1.161
C 2.693 0.624 -0.087
C 3.776 1.661 -0.340
O -0.224 0.539 0.705
C -1.410 0.115 0.818
C -2.533 0.985 0.319
C -1.611 -1.250 1.090
C -2.966 -1.895 1.208
H -0.104 -2.237 -1.815
H -0.985 -1.495 -0.177
H 2.053 0.524 -2.148
H 1.141 1.667 -1.161
H 2.225 0.781 0.882
H 3.127 -0.377 -0.078
H 4.260 1.499 -1.303
H 3.357 2.668 -0.341
H 4.544 1.621 0.431
H -2.672 0.807 -0.752
H -3.476 0.784 0.822
H -2.261 2.028 0.455
H -0.799 -1.717 1.637
H -3.667 -1.500 0.475
H -2.892 -2.970 1.046
H -3.396 -1.745 2.199

26
product, 14.6 kcal/mol relative to the reactant
C -0.204 -1.589 -2.385
C 0.519 -0.687 -2.040
C 1.408 0.379 -1.582
C 2.366 -0.084 -0.483
C 3.200 1.074 0.041
O -0.077 1.260 1.338
C -1.003 0.584 0.938
C -1.975 1.114 -0.084
C -1.210 -0.832 1.424
C -2.630 -1.113 1.906
H -0.830 -2.383 -2.710
H -0.966 -1.492 0.586
H 1.979 0.756 -2.434
H 0.810 1.211 -1.208
H 1.786 -0.517 0.332
H 3.006 -0.874 -0.878
H 3.770 1.541 -0.763
H 2.556 1.830 0.489
H 3.905 0.739 0.800
H -2.053 0.420 -0.920
H -2.966 1.210 0.359
H -1.643 2.087 -0.435
H -0.483 -1.013 2.214
H -3.354 -1.019 1.098
H -2.703 -2.124 2.300
H -2.916 -0.424 2.700

Changing bonds at start, saddle and product (Å; atoms numbered as listed): C1–H12 1.08, 1.33, 3.07; C2–O6 1.37, 2.06, 3.95; C9–H12 3.02, 1.43, 1.09